Isomers, calculated energies in kcal/mol (gas phase, no zero-point energy; best shapes found)

O=CNC1OOC1=O < O=C/[NH+]=C\C(=O)O[O-] < O=C1OOO[C@@H]2N[C@@H]12
0.0, 41.8 ± 2.1, 126.7 ± 0.6

O=C1CNBC(F)C1=O < C=C(O)C(=O)C1(F)BN1 < O=C1C[NH+]2[BH2-]C2(F)C1=O < BC1(F)NCC(=O)C1=O
0.0, 33.0 ± 0.6, 35.1 ± 0.6, 50.4 ± 0.6

CC(C)(C)C[Si](C)(C)Cl < CC(C)(C)[Si](C)(C)CCl < C[SiH](C)CC(C)(C)CCl
0.0, 36.1 ± 0.6, 40.9 ± 0.6

S=C1C[SiH2]CC=N1 < C=C1N=C(S)C[SiH2]1 ≈ CC1=NC(=S)C[SiH2]1 < CC1=NC(S)=C[SiH2]1 < CC1=[SiH]CC(S)=N1 < CC12N=C(C[SiH2]1)S2
0.0, 5.5 ± 0.5, 5.5 ± 0.5, 8.8 ± 0.5, 27.1 ± 0.5, 65.2 ± 0.6

F[C@@H]1O[C@]12NC(Cl)=C=C2Cl < FC1ON=C1C(Cl)=C=CCl < FC1ON/C1=C(/Cl)C#CCl
0.0, 10.7 ± 0.7, 23.6 ± 0.7

C1=COCC=NC1 < C#CC/N=C\CO < C#CCNC1CO1
0.0, 26.1 ± 0.5, 35.7 ± 0.5